Hydrogen shift, calculated (gas phase, electronic energies; closed-shell steps only; ±2 kJ/mol)

barrier in kJ/mol
C=C1N[C@@H](C)N=C(C)[C@]1(F)Cl → C=C1[N-][C@@H](C)[NH+]=C(C)[C@]1(F)Cl: 299
Nc1ccc(CC(=O)F)cc1 → NC1=CC/C(=C\C(=O)F)C=C1: 374
S=C1CCNNC1 → [S-]C1CC=[NH+]NC1: 230
C=C1POC2CC(C)=NCN12 → C=C1POC2C=C(C)[N-]C[NH+]12: 275
C/N=C1/CNCC1C → C[N-]C1=C(C)C[NH2+]C1: 274
C[C@@H]1OC[C@@H](O)C(=O)[C@H]1N → C[C@@H]1[OH+]CC(O)=C([O-])[C@H]1N: 299
OC1C=CSC=N1 → O[C-]1C=C[SH+]C=N1: 188
Cl[C@@]12CO[C@@H](C1)[SiH2]C2 → Cl[C@@]12C[OH+][C@@H](C1)[SiH-]C2: 257
CN1COC(=O)CO1 → C[NH+]1COC([O-])=CO1: 257
S=C1CCNNC1 → [S-]C1=CN[NH2+]CC1: 227
CCN1C=NNC1 → CC[NH+]1C=N[N-]C1: 275
O=C(F)Cc1ccc(Cl)cc1 → O=C(F)/C=C1/C=CC(Cl)=CC1: 379